Calculated reaction energies (electronic energies, gas phase; reactants and products apart; closed-shell steps only)

{
  "reactant": "C=NC1=CC1C.C=NSCN=S",
  "reactions_kcal_mol": [
    {
      "product": "C=NSCN1CN=C2[C@@H](C)[C@H]2S1",
      "reaction_energy": -58,
      "error": 2,
      "type": "[4+2] cycloaddition"
    },
    {
      "product": "C[C@@H]1C2=NCCN(SCN=S)[C@@H]21",
      "reaction_energy": -43,
      "error": 2,
      "type": "[4+2] cycloaddition"
    },
    {
      "product": "C=NC1(N(C)SCN=S)C=C1C",
      "reaction_energy": -26,
      "error": 2,
      "type": "addition"
    }
  ]
}

{
  "reactant": "O=C(F)ON1CC1",
  "reactions_kcal_mol": [
    {
      "product": "C=NCOC(=O)F",
      "reaction_energy": -44,
      "error": 1
    },
    {
      "product": "C1=NC1.O=C(O)F",
      "reaction_energy": -11,
      "error": 1
    }
  ]
}

{
  "reactant": "C[Si](C)(C)O/C=C/C(F)(F)F",
  "reactions_kcal_mol": [
    {
      "product": "C=[Si](C)C.O=CCC(F)(F)F",
      "reaction_energy": 72,
      "error": 1
    },
    {
      "product": "C#CC(F)(F)F.C[Si](C)(C)O",
      "reaction_energy": 38,
      "error": 1
    },
    {
      "product": "C[Si](C)(C)OC=C=C(F)F.F",
      "reaction_energy": 49,
      "error": 1,
      "type": "loss of hydrogen fluoride"
    }
  ]
}

{
  "reactant": "CC(C)(C)/C=C/O[Si](C)(C)C",
  "reactions_kcal_mol": [
    {
      "product": "C.CC(C)=C=CO[Si](C)(C)C",
      "reaction_energy": 31,
      "error": 1,
      "type": "loss of methane"
    }
  ]
}

{
  "reactant": "C/C=C/C(C=O)C(O)O",
  "reactions_kcal_mol": [
    {
      "product": "C/C=C/C=C\\O.O=CO",
      "reaction_energy": 7,
      "error": 1,
      "type": "loss of formic acid"
    },
    {
      "product": "CC/C=C/C=O.O=CO",
      "reaction_energy": 0,
      "error": 1,
      "type": "loss of formic acid"
    },
    {
      "product": "C/C=C/C(C=O)C=O.O",
      "reaction_energy": 14,
      "error": 1,
      "type": "loss of water"
    }
  ]
}

{
  "reactant": "Cl[C@@]12C[C@@](Cl)(N1)SN2",
  "reactions_kcal_mol": [
    {
      "product": "C=C(Cl)N/C(Cl)=[NH+]\\[S-]",
      "reaction_energy": 3,
      "error": 1
    },
    {
      "product": "C=C(Cl)NSC(=N)Cl",
      "reaction_energy": -11,
      "error": 1
    },
    {
      "product": "NC1(Cl)CC(Cl)=NS1",
      "reaction_energy": -29,
      "error": 1
    }
  ]
}